Easiest reactions found, calculated (gas phase, electronic energies; reactants and products apart; closed-shell steps only; from a machine-learned potential)

Start: C=CC(O)(Cl)CN=C

| product | barrier (eV) | reaction energy (eV) | kind |
|---|---|---|---|
| C=CC(=O)CNCCl | 1.05 ± 0.03 | -0.42 ± 0.02 |  |
| C=CC(=O)CN=C.Cl | 1.44 ± 0.03 | 0.46 ± 0.02 | loss of hydrogen chloride |
| C=C/C(O)=C\N=C.Cl | 1.86 ± 0.03 | 0.58 ± 0.02 | loss of hydrogen chloride |
| C=CC(=O)Cl.C=NC | 2.26 ± 0.02 | 0.44 ± 0.02 |  |


Start: C/C(C#CCN)=C(/C)NCN

| product | barrier (eV) | reaction energy (eV) | kind |
|---|---|---|---|
| C=C(NCN)C(C)=C=CCN | 2.27 ± 0.03 | 0.09 ± 0.03 | [1,5] hydrogen shift |
| CC(=C=C=CN)C(C)NCN | 3.13 ± 0.03 | 0.49 ± 0.03 | [1,5] hydrogen shift |


Start: C=NC(S)CS.CC(=S)CC#N

| product | barrier (eV) | reaction energy (eV) | kind |
|---|---|---|---|
| CC(=S)CC(=N)C/N=C(/S)CS | 1.69 ± 0.04 | -0.61 ± 0.04 | addition |
| C=NC(CS)SC(=N)CC(C)=S | 2.28 ± 0.04 | -0.39 ± 0.04 | addition |
| C#N.C=NC(CS)SCC(C)=S | 3.70 ± 0.09 | 0.23 ± 0.04 |  |


Start: C1=NOCC1.N#CC(=O)N1NO1

| product | barrier (eV) | reaction energy (eV) | kind |
|---|---|---|---|
| O=C(/C=N/N1C=CCO1)N1NO1 | 2.15 ± 0.05 | 0.51 ± 0.04 | addition |


Start: C=C(C)/C=C(\O)C(=C)O

| product | barrier (eV) | reaction energy (eV) | kind |
|---|---|---|---|
| C=C(O)C(=O)C=C(C)C | 1.02 ± 0.02 | -0.63 ± 0.02 | [1,5] hydrogen shift |
| C.C=C=CC(=O)C(=C)O | 3.29 ± 0.02 | 0.94 ± 0.02 | loss of methane |
| CC1=CC1/C(O)=C(\C)O | 3.85 ± 0.02 | 1.42 ± 0.02 |  |


Start: CC1NC(O)=NS1

| product | barrier (eV) | reaction energy (eV) | kind |
|---|---|---|---|
| CC1NC(=O)NS1 | 1.83 ± 0.02 | -0.34 ± 0.02 | [1,3] hydrogen shift |
| C=CN/C(O)=N\S | 2.03 ± 0.02 | 0.90 ± 0.02 |  |
| CC(N)SN=C=O | 2.11 ± 0.02 | 0.26 ± 0.02 |  |
| CC1N=C(O)N=[SH]1 | 2.33 ± 0.02 | 1.28 ± 0.02 | [1,4] hydrogen shift |
| C/C=N/C(O)=N\S | 2.38 ± 0.02 | 0.73 ± 0.02 |  |
| CC1N=C([OH2+])[N-]S1 | 3.16 ± 0.02 | 2.83 ± 0.02 | [1,3] hydrogen shift |
| C=CS/N=C(\N)O | 3.56 ± 0.02 | 0.45 ± 0.02 |  |


Start: C#CC[C@H](C)[C@H](C)O

| product | barrier (eV) | reaction energy (eV) | kind |
|---|---|---|---|
| C=C1C[C@H](C)[C@H](C)O1 | 2.59 ± 0.01 | -1.21 ± 0.01 |  |
| C=C=C.C=CC(C)O | 2.68 ± 0.02 | 1.12 ± 0.01 |  |
| C#CCC(C)C=C.O | 3.06 ± 0.01 | 0.66 ± 0.01 | loss of water |
| C[C@H]1CC=CO[C@H]1C | 3.43 ± 0.01 | -1.23 ± 0.01 |  |
| C#CCCC.CC=O | 3.95 ± 0.02 | 0.63 ± 0.01 | loss of acetaldehyde |


Start: CCC[C@](C)(OC)[C@@H](O)Cl

| product | barrier (eV) | reaction energy (eV) | kind |
|---|---|---|---|
| CC/C=C(/C)C(O)Cl.CO | 2.88 ± 0.03 | 0.77 ± 0.03 | loss of methanol |
| C=C(CCC)C(O)Cl.CO | 2.94 ± 0.03 | 0.82 ± 0.03 | loss of methanol |
| C=C.COC(C)(C)C(O)Cl | 4.08 ± 0.09 | 1.07 ± 0.03 | loss of ethylene |
| CCC[C@@](O)(OC)[C@H](C)Cl | 4.53 ± 0.03 | -0.29 ± 0.03 |  |